Isomers, calculated energies in kcal/mol (gas phase, electronic energies; best shapes found; ±0.7 kcal/mol)

C=C(/C=C/CC)OC(=O)F  0.0
CC/C=C/C1(CF)OC1=O  25.5
C=C(/C=C/CC)C(=O)OF  81.0
C/C(=C\C1CC1)C(=O)OF  85.7

NC1=CC=CC1  0.0
NC1C=CC=C1  7.8
C1=C[C@@H]2N[C@@H]2C1  19.1